Loss of acetaldehyde: 12 computed examples (gas phase, electronic energies; products apart; closed-shell steps only; machine-learned potential)

(barrier, reaction energy; kJ/mol)
- C=C[C@](O)(N=O)[C@@H](C)O → C=C/C(O)=N/O.CC=O: 85 ± 3, -38 ± 3
- C=C[C@](O)(N=O)[C@@H](C)O → C=C/C(O)=[NH+]/[O-].CC=O: 143 ± 3, +1 ± 3
- CCN(/C=C(/O)Cl)C(C)O → CC/N=C/C(O)Cl.CC=O: 150 ± 3, +6 ± 3
- CCN(/C=C(/O)Cl)C(C)O → CC=O.CCN/C=C(/O)Cl: 167 ± 3, +42 ± 3
- C=CC(C)(CC)OCC → C/C=C(/C)CC.CC=O: 209 ± 2, +15 ± 2
- CC(Br)=C=C(Cl)C(C)O → CC(Br)C#CCl.CC=O: 216 ± 3, +101 ± 3
- CCOCN(C)C(=O)Cl → CC=O.CN(C)C(=O)Cl: 333 ± 3, +33 ± 3
- CC(Br)=C=C(Cl)C(C)O → CC(Br)=C=CCl.CC=O: 357 ± 3, +75 ± 3
- CCC#CC(C)(C)C(C)O → CC=O.CCC#CC(C)C: 373 ± 2, +67 ± 2
- C=NCCCC(C)O → C=NCCC.CC=O: 387 ± 2, +67 ± 2
- C[BH2-]O/C(C)=[O+]\CCC(C)=O → C=C/[O+]=C(/C)O[BH2-]C.CC=O: 387 ± 3, +138 ± 3
- CCO/C(C)=C/C#N → C/C=C\C#N.CC=O: 409 ± 3, +56 ± 2